Lowest calculated barriers found (gas phase, no zero-point energy; products apart; closed-shell steps only)

From CC1=NNCOC(C)C1

| product | reaction energy (kcal/mol) | barrier (kcal/mol) |
|---|---|---|
| C=N/N=C(/C)CC(C)O | 5.2 ± 0.6 | 60.4 ± 0.6 |
| C=C1CC(C)OCNN1 | 13.7 ± 0.6 | 65.6 ± 0.6 |
| C=CC/C(C)=N\NCO | 11.5 ± 0.6 | 71.1 ± 0.6 |
| C=COCNNC(=C)C | 32.1 ± 0.6 | 79.0 ± 0.6 |
| COC(C)/C=C(\C)N=N | 22.9 ± 0.6 | 99.6 ± 0.7 |

* * *

From Cl/C=C(/Br)C1CC1

| product | reaction energy (kcal/mol) | barrier (kcal/mol) |
|---|---|---|
| C=C/C=C(/Br)CCl | -9.6 ± 0.5 | 58.1 ± 2.1 |
| ClC1CCC=C1Br | -26.6 ± 0.5 | 61.2 ± 2.1 |
| Br.ClC#CC1CC1 | 36.6 ± 0.5 | 65.3 ± 0.5 |
| Cl/C=C1\CC1CBr | 7.7 ± 0.5 | 84.1 ± 0.5 |

* * *

From C[C@@H](N)[C@H](O)F

| product | reaction energy (kcal/mol) | barrier (kcal/mol) |
|---|---|---|
| CC(N)C=O.F | 15.3 ± 0.4 | 49.0 ± 0.4 |
| C/C(N)=C/O.F | 18.8 ± 0.4 | 62.7 ± 0.4 |
| C=CC(O)F.N | 22.9 ± 0.4 | 77.2 ± 0.4 |
| C/C(N)=C\F.O | 24.0 ± 0.4 | 86.3 ± 0.4 |
| CCN.O=CF | 15.2 ± 0.4 | 95.7 ± 0.4 |

* * *

From C=C1C[C@@H](C)[C@@H](CC)[C@@H](F)C1

| product | reaction energy (kcal/mol) | barrier (kcal/mol) |
|---|---|---|
| C=C1C=C[C@H](CC)[C@H](C)C1.F | 9.8 ± 0.8 | 59.1 ± 0.8 |